Computed reactions, easiest found (gas phase, no zero-point energy; reactants and products apart; ±0.8 kcal/mol)

From CC(=O)C(C)S.CC1=C(N)ON1ON
* C[C@@H](S)[C@@](C)(O)[C@]1(C)C(=N)ON1ON, Ea = 27.7 kcal/mol   ΔE = -22.4 kcal/mol  (addition)
* C[C@H](O[C@@]1(C)C(=N)ON1ON)[C@@H](C)S, Ea = 47.1 kcal/mol   ΔE = -19.1 kcal/mol  (addition)


From C1=NCN[SiH2]1.Fn1cccc1
* FN1[C@@H]2C=C[C@H]1N1CN[SiH2][C@@H]21, Ea = 21.5 kcal/mol   ΔE = -6.7 kcal/mol  ([4+2] cycloaddition)
* FN1CC=C[C@@H]1[Si@@H]1C=NCN1, Ea = 27.2 kcal/mol   ΔE = -19.8 kcal/mol  (addition)
* FN1C=C[C@@H]([C@@H]2N=CN[SiH2]2)C1, Ea = 36.1 kcal/mol   ΔE = -22.9 kcal/mol  (addition)
* FN1C=CCC1N1CN=C[SiH2]1, Ea = 63.6 kcal/mol   ΔE = -9.6 kcal/mol  (addition)


From C/N=C(\CO)C(O)F
* C/N=C(/C=O)CO.F, Ea = 46.5 kcal/mol   ΔE = 13.7 kcal/mol  (loss of hydrogen fluoride)
* C=NC(=C)C(O)F.O, Ea = 67.7 kcal/mol   ΔE = 11.8 kcal/mol  (loss of water)
* CN/C(CO)=C(\O)F, Ea = 69.5 kcal/mol   ΔE = 7.2 kcal/mol  ([1,3] hydrogen shift)
* CN[C@@]1([C@@H](O)F)CO1, Ea = 74.8 kcal/mol   ΔE = 10.0 kcal/mol
* C=N/C(=C\O)CO.F, Ea = 76.9 kcal/mol   ΔE = 13.6 kcal/mol  (loss of hydrogen fluoride)